Computed reactions, easiest found (gas phase, no zero-point energy; from a machine-learned potential, ±0.6 kcal/mol)

Start: C=CC1=C(Br)N1
* C=CC(Br)=C=N, barrier 17.7 kcal/mol   ΔE -45.0 kcal/mol
Start: OC1=CNCC(O)O1
* O=CCNCC(=O)O, barrier 31.8 kcal/mol   ΔE -14.2 kcal/mol
* O=CCNC=C(O)O, barrier 50.6 kcal/mol   ΔE +6.3 kcal/mol
* O=C=CNCC(O)O, barrier 50.8 kcal/mol   ΔE +14.0 kcal/mol
* O=C1CNCC(O)O1, barrier 56.4 kcal/mol   ΔE -17.5 kcal/mol